Isomers, calculated energies in kcal/mol (gas phase, no zero-point energy; best shapes found; ±0.7 kcal/mol)

| isomer | energy |
|---|---|
| CC1=N[C@H](CN)O[C@H]1C | 0.0 |
| CC(=O)C(C)/N=C\CN | 12.0 |
| C=C1N[C@H](CN)O[C@H]1C | 12.2 |
| C=C/C(C)=N\C(O)CN | 17.6 |

---

| isomer | energy |
|---|---|
| C=C1[C@H](C)NC[C@]1(CN)CCl | 0.0 |
| C[C@@]12C[C@@H]1NC[C@]2(CN)CCl | 8.4 |
| C=NC(C)/C(C)=C(/CN)CCl | 14.8 |
| C=CC(=C)C(CN)(CN)CCl | 18.7 |
| C[C@@H]1N2C[C@](CN)(CCl)[C@@]12C | 27.1 |

---

| isomer | energy |
|---|---|
| C=CBNC(CC)=C(C)C | 0.0 |
| C=C(C)[C@]1(CC)NB[C@@H]1C | 7.1 |
| C=C(C)/C(CC)=[NH+]/[BH-]=C\C | 27.7 |

---

| isomer | energy |
|---|---|
| CC(CO)OC(=O)[SiH2]F | 0.0 |
| C[C@H]1CO[C@@](O)([SiH2]F)O1 | 7.7 |
| CC(CO)O/C(O)=[SiH]\F | 46.3 |